Calculated reactions (electronic energies, gas phase; closed-shell steps only; from a machine-learned potential)

product, barrier (kcal/mol)

Start: CC/C(C)=C(\Cl)SNC
C=N.CCC(C)C(=S)Cl	41.1 ± 0.6
C=C(CC)C(=S)Cl.CN	49.8 ± 0.7
Start: CNC(N)C#CS
CNC(N)C=C=S	47.1 ± 0.5
C#CS.C/N=C\N	49.5 ± 0.5
CN.N=CC#CS	54.4 ± 0.5
Start: CC(CC=O)C1CC1
C=CC1CC1.C=CO	60.4 ± 0.3
C=CO.CC=C1CC1	69.3 ± 0.3
CC(/C=C/O)C1CC1	70.5 ± 0.3
C/C=C/C(C)CC=O	71.4 ± 2.0
C[C@H]1C[C@H]2CC[C@@H]1O2	73.3 ± 0.3
C=C(C)C(C)CC=O	75.0 ± 2.0
CC[C@H]1C(=O)C[C@@H]1C	79.0 ± 2.0
CC/C=C(/C)CC=O	79.1 ± 2.0
CC/C=C(\C)CC=O	81.3 ± 2.0
Start: CCSC(=O)OC(C)(C)SN
C=C(C)SN.CCSC(=O)O	38.5 ± 0.8
C=C.CC(C)(OC(O)=S)SN	59.0 ± 0.8